Loss of formaldehyde: 10 computed examples (gas phase, no zero-point energy; products apart; closed-shell steps only; machine-learned potential)

(reaction energy, barrier; kJ/mol)
CCC(=C=C=NOC)OC | C=O.CCC#C/C=N\OC | 18 ± 3 | 207 ± 3
C/C=C(/C)C(F)(C=O)CC | C=C/C(C)=C(\F)CC.C=O | 106 ± 3 | 265 ± 3
C=C(C)C(F)(CO)C(C)=O | C=C(C)C(F)C(C)=O.C=O | 93 ± 3 | 419 ± 3
CCC(=C=C(C)N)CO | C=O.CCC=C=C(C)N | 92 ± 3 | 312 ± 3
CCC(=O)N(C)OC | C=O.CC/C(O)=N/C | -41 ± 2 | 225 ± 2
CCC(=C=C(C)N)CO | C=O.CCC#CC(C)N | 102 ± 3 | 200 ± 3
C=C(CCO)C(C)(S)Cl | C=C(C)C(C)(S)Cl.C=O | 76 ± 3 | 199 ± 3
CNC(COC)=C(C)C | C=C(NC)C(C)C.C=O | 24 ± 3 | 206 ± 3
CCO/C=C\OCO | C=O.CCOCC=O | 44 ± 1 | 182 ± 1
C=CC(O)(Cl)OC | C/C=C(/O)Cl.C=O | 66 ± 2 | 220 ± 2